Lowest calculated barriers found (electronic energies, gas phase; relative to separate molecules; products apart, ions in contact; closed-shell steps only; machine-learned potential)

Start: CP1N=CCO1.O=C(Br)C1CP1
* CP1N[C@H](P2C[C@@H]2C(=O)Br)CO1, reaction energy -20 ± 1 kcal/mol; Ea = 35 ± 1 kcal/mol
* CP1N[C@H]([C@@H]2P[C@H]2C(=O)Br)CO1, reaction energy -19 ± 1 kcal/mol; Ea = 70 ± 1 kcal/mol

Start: O=C(Cl)CN1CCC1=O
* O=C1CCN1/C=C(\O)Cl, reaction energy 12 ± 1 kcal/mol; Ea = 43 ± 1 kcal/mol
* Cl.O=C=CN1CCC1=O, reaction energy 35 ± 1 kcal/mol; Ea = 55 ± 1 kcal/mol
* C=C.O=C=NCC(=O)Cl, reaction energy 17 ± 1 kcal/mol; Ea = 56 ± 1 kcal/mol
* C=C=O.C=NCC(=O)Cl, reaction energy 40 ± 1 kcal/mol; Ea = 71 ± 2 kcal/mol
* O=C1CCN1/C=C(/O)Cl, reaction energy 20 ± 1 kcal/mol; Ea = 74 ± 1 kcal/mol
* O=CCC/N=C\C(=O)Cl, reaction energy 20 ± 1 kcal/mol; Ea = 83 ± 1 kcal/mol
* O=C(Cl)CN1CC=C1O, reaction energy 34 ± 1 kcal/mol; Ea = 89 ± 1 kcal/mol

Start: B1C[C@H]2NC[C@@H]12.CC(=S)CN
* C[C@H](CN)SB1C[C@H]2NC[C@@H]12, reaction energy -52 ± 1 kcal/mol; Ea = 0 ± 1 kcal/mol

Start: CC(=N)C1CS1.O=C(Cl)N1C=C1
* C/C(NC1CN1C(=O)Cl)=C1/CS1, reaction energy -51 ± 1 kcal/mol; Ea = 19 ± 1 kcal/mol

Start: COCC/C(N)=N\COCO
* C=O.COCC/C(N)=N\CO, reaction energy 16 ± 1 kcal/mol; Ea = 51 ± 1 kcal/mol
* NC1(NCOCO)CCOC1, reaction energy -4 ± 1 kcal/mol; Ea = 84 ± 1 kcal/mol
* C.N/C(CC=O)=N/COCO, reaction energy -1 ± 1 kcal/mol; Ea = 95 ± 2 kcal/mol

Start: CC(C)(C)[S+]1CC1CCl
* C=CCCl.C[S+]=C(C)C, reaction energy 13 ± 1 kcal/mol; Ea = 56 ± 1 kcal/mol
* C=C1C[S+]1C(C)(C)C.Cl, reaction energy 23 ± 1 kcal/mol; Ea = 75 ± 1 kcal/mol